Lowest calculated barriers found (gas phase, electronic energies; products apart; ±2 kJ/mol)

reaction, barrier, reaction energy (kJ/mol)
C#CC1(F)NCON1 -> C#CC1=NOCN1.F | 129 | -4
C#CC1(F)NCON1 -> C#CC1=NCON1.F | 147 | +15
C#CC1(F)NCON1 -> C#CC(F)(N=C)NO | 275 | +37
C#CC1(F)NCON1 -> C#C/C(F)=N/OCN | 283 | +19
C#CC1(F)NCON1 -> C#CC1(F)[N-]OC=[NH+]1.[H][H] | 313 | +191